Computed reactions, easiest found (gas phase, no zero-point energy; reactants and products apart; closed-shell steps only; machine-learned potential, ±3 kJ/mol)

Reactions of FCCSCOC(F)(F)F

| product | barrier (kJ/mol) | reaction energy (kJ/mol) | kind |
|---|---|---|---|
| C=CSCOC(F)(F)F.F | 279 | +54 | loss of hydrogen fluoride |
| COC(F)(F)F.FCC=S | 312 | +97 |  |
| C=S.FCCOC(F)(F)F | 363 | +105 |  |
| CC(F)SCOC(F)(F)F | 393 | +2 |  |


Reactions of C/C=C(/F)S.ClC1C=CN1

| product | barrier (kJ/mol) | reaction energy (kJ/mol) | kind |
|---|---|---|---|
| C[C@@H](C(F)=S)[C@H]1C[C@H](Cl)N1 | 47 | -191 | addition |
| C/C=C(/F)S[C@@H]1C[C@H](Cl)N1 | 85 | -137 | addition |
| C=C[C@@](F)(S)[C@H]1C[C@H](Cl)N1 | 126 | -147 | addition |
| C=C[C@@](F)(S)[C@@H]1C[C@H](Cl)N1 | 126 | -149 | addition |
| CC[C@@](F)(S)[C@H]1C=N[C@@H]1Cl | 132 | -155 | addition |
| CC[C@@](F)(S)[C@@H]1C=N[C@H]1Cl | 136 | -153 | addition |
| C[C@@H]([C@@H]1C=N[C@@H]1Cl)[C@H](F)S | 139 | -144 | addition |